Lowest calculated barriers found (electronic energies, gas phase; products apart; closed-shell steps only)

product, barrier, reaction energy (eV)

# CC#CCOC(C)=S
C=C=C(C)SC(C)=O	1.47 ± 0.02	-0.53 ± 0.02  ([3,3] sigmatropic shift)
C=C=C(C)OC(C)=S	2.80 ± 0.02	0.12 ± 0.02  ([1,3] shift of a group)
C=C(S)OCC#CC	2.84 ± 0.02	0.76 ± 0.02  ([1,3] hydrogen shift)
C=C=S.CC#CCO	3.48 ± 0.02	1.52 ± 0.02

# COC(=S)Cc1ccc(C)cc1
COC(=S)/C=C1\C=CC(C)=CC1	3.79 ± 0.04	1.21 ± 0.04  ([1,3] hydrogen shift)
COC(=S)/C=C1/C=CC(C)=CC1	3.89 ± 0.04	1.09 ± 0.04  (hydrogen shift)

# CN(C)CC(=S)OCc1ccncc1
C=C(S)OCc1ccncc1.C=NC	2.60 ± 0.04	1.28 ± 0.04
CN(C)C[C]S.O=Cc1ccncc1	3.56 ± 0.04	2.79 ± 0.04

# COC(=S)Cc1ccc(C#N)cc1
CO[C@]12CC3=C[C@H](S1)C(C#N)=C[C@@H]32	3.49 ± 0.04	3.17 ± 0.04
C=O.N#Cc1ccc(CC=S)cc1	3.57 ± 0.04	1.26 ± 0.04  (loss of formaldehyde)

# NCCC(=S)OCc1ccc(N)cc1
C=C1C=CC(N)=CC1SC(=O)CCN	1.57 ± 0.04	0.70 ± 0.04  ([3,3] sigmatropic shift)
N=C1C=CC(COC(=S)CCN)=CC1	3.56 ± 0.04	1.22 ± 0.04  (hydrogen shift)

# CC(=O)OCC(=S)OCC1CC1
CC1(O)OC=C(OCC2CC2)S1	2.21 ± 0.04	1.03 ± 0.04
C=C1CC1.CC(=O)OCC(=O)S	2.44 ± 0.04	1.10 ± 0.04
C=C(OCC1CC1)SOC(C)=O	2.67 ± 0.04	1.18 ± 0.04  ([3,3] sigmatropic shift)
CC(=O)O/C=C(/S)OCC1CC1	2.67 ± 0.04	0.79 ± 0.04  ([1,3] hydrogen shift)
C=C(C)COC(=S)COC(C)=O	3.15 ± 0.09	-0.32 ± 0.04
C=C(O)OCC(=S)OCC1CC1	3.33 ± 0.04	1.26 ± 0.04  ([1,3] hydrogen shift)
C=C=O.OCC(=S)OCC1CC1	3.38 ± 0.04	1.63 ± 0.04  (loss of ketene)
CC/C=C/OC(=S)COC(C)=O	3.81 ± 0.09	-0.22 ± 0.04

# OCOC(=S)CCl
C=O.O=C(S)CCl	1.06 ± 0.02	0.60 ± 0.02  (loss of formaldehyde)
O=C(CCl)SCO	1.85 ± 0.02	-0.34 ± 0.02  ([1,3] shift of a group)
OCO/C(S)=C\Cl	2.63 ± 0.02	0.77 ± 0.02  ([1,3] hydrogen shift)
SC1(CCl)OCO1	2.65 ± 0.02	0.94 ± 0.02
C=O.OC(=S)CCl	2.75 ± 0.02	0.73 ± 0.02  (loss of formaldehyde)

# [SiH3]COC(=S)Cc1ccco1
C=[SiH2].O=C(S)Cc1ccco1	2.45 ± 0.03	1.12 ± 0.03
C[SiH2]OC(=S)Cc1ccco1	2.63 ± 0.03	-1.98 ± 0.03
[SiH3]COC1=C[C@H]2OC=C[C@H]2S1	2.93 ± 0.04	0.60 ± 0.03
O=C[SiH3].S=CCc1ccco1	3.16 ± 0.03	1.25 ± 0.03
OC[SiH3].S=C=Cc1ccco1	3.43 ± 0.03	1.43 ± 0.03
[SiH3][C@H]1OC(=S)C[C@H]2C=C[C@H]1O2	4.10 ± 0.03	3.11 ± 0.03
[SiH3]COC(=S)/C=C1\C=CCO1	4.12 ± 0.03	0.32 ± 0.03  ([1,5] hydrogen shift)